Easiest computed reactions found for COC(=O)OCCC(=O)O, by partner (gas phase, no zero-point energy; reactants and products apart; machine-learned potential, ±0.8 kcal/mol)

- phosphaethene → COC(=O)OCCC(=O)OPC (barrier 13.6 kcal/mol, reaction energy -33.3 kcal/mol)
- formic acid → COC(=O)OCCC(O)(O)OC=O (barrier 15.6 kcal/mol, reaction energy +1.9 kcal/mol)
- methylborane → CBOC.O=COCCC(=O)O (barrier 17.5 kcal/mol, reaction energy -34.6 kcal/mol)
- hydroxyborane → COC(=O)OCCC(O)OBO (barrier 17.5 kcal/mol, reaction energy -38.5 kcal/mol)
- hydrogen chloride → COC(=O)OCCC(O)(O)Cl (barrier 25.8 kcal/mol, reaction energy +3.2 kcal/mol)
- hydrogen fluoride → COC(O)(F)OCCC(=O)O (barrier 30.7 kcal/mol, reaction energy +6.6 kcal/mol)
- methanol → COC(=O)OCCC(O)(O)OC (barrier 37.5 kcal/mol, reaction energy +0.1 kcal/mol)
- ethanol → CCOC(O)(O)CCOC(=O)OC (barrier 39.8 kcal/mol, reaction energy -1.4 kcal/mol)
- silane → COC(O[SiH3])OCCC(=O)O (barrier 39.9 kcal/mol, reaction energy -19.1 kcal/mol)
- methanethiol → COC(O)(OCCC(=O)O)SC (barrier 40.5 kcal/mol, reaction energy +9.7 kcal/mol)